Lowest calculated barriers found (gas phase, electronic energies; reactants and products apart; closed-shell steps only)

Reactant: C=CC1CC(=O)NC1=O
Product: C=CC1CC(O)=NC1=O
Barrier: 54.5 ± 0.7 kcal/mol
Reaction energy: +16.4 ± 0.6 kcal/mol

Reactant: C=CC1CC(=O)NC1=O
Product: C=CC1CC(=O)N=C1O
Barrier: 54.8 ± 0.7 kcal/mol
Reaction energy: +16.5 ± 0.6 kcal/mol

Reactant: C=CC1CC(=O)NC1=O
Product: C/C=C\CC(=O)N=C=O
Barrier: 76.4 ± 0.7 kcal/mol
Reaction energy: +17.7 ± 0.6 kcal/mol

Reactant: C=CC1CC(=O)NC1=O
Product: C=CC1=C(O)NC(=O)C1
Barrier: 79.1 ± 0.6 kcal/mol
Reaction energy: +17.6 ± 0.6 kcal/mol

Reactant: C=CC1CC(=O)NC1=O
Product: C=CC1C=C(O)NC1=O
Barrier: 79.5 ± 0.6 kcal/mol
Reaction energy: +24.3 ± 0.6 kcal/mol

Reactant: C=CC1CC(=O)NC1=O
Product: O=C1CC2=CCOC2N1
Barrier: 83.1 ± 2.1 kcal/mol
Reaction energy: +22.0 ± 0.6 kcal/mol

Reactant: C=CC1CC(=O)NC1=O
Product: C=CC(=C=O)CC(N)=O
Barrier: 83.6 ± 0.6 kcal/mol
Reaction energy: +27.8 ± 0.6 kcal/mol

Reactant: C=CC1CC(=O)NC1=O
Product: C=CC(C=C=O)C(N)=O
Barrier: 84.9 ± 0.6 kcal/mol
Reaction energy: +33.4 ± 0.6 kcal/mol

Reactant: C=CC1CC(=O)NC1=O
Product: C=C[C@@]12CC(=O)N[C@@H]1O2
Barrier: 86.8 ± 2.1 kcal/mol
Reaction energy: +34.4 ± 0.6 kcal/mol

Reactant: C=CC1CC(=O)NC1=O
Product: C=CC1CC(=N)OC1=O
Barrier: 90.7 ± 0.6 kcal/mol
Reaction energy: +18.4 ± 0.6 kcal/mol

Reactant: C=CC1CC(=O)NC1=O
Product: C=CC1CC(=O)OC1=N
Barrier: 90.9 ± 0.6 kcal/mol
Reaction energy: +17.9 ± 0.6 kcal/mol

Reactant: C=CC1CC(=O)NC1=O
Product: O=C1CC2CCOC2=N1
Barrier: 93.1 ± 0.7 kcal/mol
Reaction energy: +14.4 ± 0.6 kcal/mol

Reactant: C=CC1CC(=O)NC1=O
Product: C=CCCC(=O)N=C=O
Barrier: 108.0 ± 0.6 kcal/mol
Reaction energy: +18.1 ± 0.6 kcal/mol

Reactant: C=CC1CC(=O)NC1=O
Product: C=CC(C)C(=O)N=C=O
Barrier: 109.2 ± 0.6 kcal/mol
Reaction energy: +18.1 ± 0.6 kcal/mol

* * *

Reactant: C/C(=C/N)N=O.C=CNCC#N
Product: C/C(C=N)=[N+](\[O-])C(C)NCC#N
Barrier: 16.5 ± 0.8 kcal/mol
Reaction energy: -22.4 ± 0.8 kcal/mol

Reactant: C/C(=C/N)N=O.C=CNCC#N
Product: C/C(=C/N)NOC/C=N/CC#N
Barrier: 24.5 ± 0.8 kcal/mol
Reaction energy: -9.8 ± 0.8 kcal/mol

* * *

Reactant: NOC1C=C1N
Product: N=O.NC1=CC1
Barrier: 45.3 ± 0.4 kcal/mol
Reaction energy: +30.1 ± 2.0 kcal/mol

Reactant: NOC1C=C1N
Product: N.N=C=CC=O
Barrier: 47.9 ± 0.5 kcal/mol
Reaction energy: -58.4 ± 0.4 kcal/mol

Reactant: NOC1C=C1N
Product: NC1=C=C1.NO
Barrier: 55.0 ± 0.5 kcal/mol
Reaction energy: +32.2 ± 0.4 kcal/mol

Reactant: NOC1C=C1N
Product: N=O.NC1C=C1
Barrier: 55.6 ± 0.5 kcal/mol
Reaction energy: +34.9 ± 0.4 kcal/mol

* * *

Reactant: O=C(O)C1(O)O[SiH2]1
Product: O=C(O)C(=O)[SiH2]O
Barrier: 11.4 ± 0.5 kcal/mol
Reaction energy: -30.5 ± 0.5 kcal/mol

Reactant: O=C(O)C1(O)O[SiH2]1
Product: OC1=C(O)O[SiH2]O1
Barrier: 21.3 ± 0.5 kcal/mol
Reaction energy: -24.3 ± 0.5 kcal/mol

* * *

Reactant: CN(C)N=C=C1CC1O
Product: C=NC.N#C[C@@H]1C[C@@H]1O
Barrier: 28.4 ± 0.7 kcal/mol
Reaction energy: -38.3 ± 0.6 kcal/mol

Reactant: CN(C)N=C=C1CC1O
Product: C=C1/C(=N/N(C)C)C1O
Barrier: 35.3 ± 2.1 kcal/mol
Reaction energy: 0.0 ± 0.6 kcal/mol

Reactant: CN(C)N=C=C1CC1O
Product: CN(C)NC#CCC=O
Barrier: 35.6 ± 0.7 kcal/mol
Reaction energy: -11.0 ± 0.7 kcal/mol

Reactant: CN(C)N=C=C1CC1O
Product: CN(C)N=C=CCC=O
Barrier: 45.5 ± 0.7 kcal/mol
Reaction energy: -27.3 ± 0.6 kcal/mol

* * *

Reactant: CCC(C)/C(N)=C/C(=O)Cl
Product: CCC(C)C(=N)/C=C(\O)Cl
Barrier: 16.1 ± 0.7 kcal/mol
Reaction energy: +15.6 ± 0.7 kcal/mol

* * *

Reactant: CC[C@@]1(C)CC=C[C@]1(C)O
Product: C=C1C=CCC1(C)CC.O
Barrier: 62.0 ± 0.4 kcal/mol
Reaction energy: +7.8 ± 0.4 kcal/mol

Reactant: CC[C@@]1(C)CC=C[C@]1(C)O
Product: C=CCC(C)(CC)C(C)=O
Barrier: 80.8 ± 0.4 kcal/mol
Reaction energy: +3.3 ± 0.4 kcal/mol

Reactant: CC[C@@]1(C)CC=C[C@]1(C)O
Product: CCC(C)C/C=C\C(C)=O
Barrier: 82.4 ± 0.4 kcal/mol
Reaction energy: +2.0 ± 0.4 kcal/mol

Reactant: CC[C@@]1(C)CC=C[C@]1(C)O
Product: CCC1(C)CC=C=C1C.O
Barrier: 86.3 ± 0.4 kcal/mol
Reaction energy: +70.5 ± 0.4 kcal/mol

Reactant: CC[C@@]1(C)CC=C[C@]1(C)O
Product: C=CCC(C)(O)C(=C)CC
Barrier: 88.9 ± 0.4 kcal/mol
Reaction energy: +16.8 ± 0.5 kcal/mol

* * *

Reactant: CC(=O)C1CC(=O)NC1=O
Product: CC(=O)C1CC(O)=NC1=O
Barrier: 53.5 ± 0.7 kcal/mol
Reaction energy: +14.9 ± 0.7 kcal/mol

Reactant: CC(=O)C1CC(=O)NC1=O
Product: CC(=O)C1CC(=O)N=C1O
Barrier: 55.7 ± 0.7 kcal/mol
Reaction energy: +18.1 ± 0.7 kcal/mol

Reactant: CC(=O)C1CC(=O)NC1=O
Product: C/C(O)=C1/CC(=O)NC1=O
Barrier: 64.6 ± 0.7 kcal/mol
Reaction energy: +5.0 ± 0.7 kcal/mol

Reactant: CC(=O)C1CC(=O)NC1=O
Product: C=C(O)C1CC(=O)NC1=O
Barrier: 71.9 ± 0.7 kcal/mol
Reaction energy: +12.4 ± 0.7 kcal/mol

Reactant: CC(=O)C1CC(=O)NC1=O
Product: CC(=O)C1=C(O)NC(=O)C1
Barrier: 73.5 ± 0.7 kcal/mol
Reaction energy: +7.9 ± 0.7 kcal/mol

Reactant: CC(=O)C1CC(=O)NC1=O
Product: CC(=O)C1C=C(O)NC1=O
Barrier: 81.4 ± 0.7 kcal/mol
Reaction energy: +25.3 ± 0.7 kcal/mol

Reactant: CC(=O)C1CC(=O)NC1=O
Product: CC(=O)C(=C=O)CC(N)=O
Barrier: 83.9 ± 0.7 kcal/mol
Reaction energy: +23.6 ± 0.7 kcal/mol

Reactant: CC(=O)C1CC(=O)NC1=O
Product: C=C=O.O=C1CCC(=O)N1
Barrier: 89.6 ± 0.7 kcal/mol
Reaction energy: +28.5 ± 0.7 kcal/mol

Reactant: CC(=O)C1CC(=O)NC1=O
Product: CC(=O)C(C)C(=O)N=C=O
Barrier: 108.3 ± 0.7 kcal/mol
Reaction energy: +20.6 ± 0.7 kcal/mol

Reactant: CC(=O)C1CC(=O)NC1=O
Product: CC(=O)CCC(=O)N=C=O
Barrier: 108.5 ± 0.7 kcal/mol
Reaction energy: +17.1 ± 0.7 kcal/mol

* * *

Reactant: C=NC(C)(C)C(N)Cl
Product: C=NC(C)(C)C=N.Cl
Barrier: 27.0 ± 0.6 kcal/mol
Reaction energy: +17.8 ± 0.6 kcal/mol

Reactant: C=NC(C)(C)C(N)Cl
Product: CC1(C)NCNC1Cl
Barrier: 57.5 ± 0.6 kcal/mol
Reaction energy: -10.1 ± 0.6 kcal/mol

Reactant: C=NC(C)(C)C(N)Cl
Product: CN=C(C)C.N=CCl
Barrier: 57.8 ± 0.6 kcal/mol
Reaction energy: +18.1 ± 0.6 kcal/mol

Reactant: C=NC(C)(C)C(N)Cl
Product: C=NC(N)C(C)(C)Cl
Barrier: 61.0 ± 0.6 kcal/mol
Reaction energy: -0.8 ± 0.6 kcal/mol

Reactant: C=NC(C)(C)C(N)Cl
Product: C=C(C)C(N)Cl.C=N
Barrier: 74.8 ± 0.6 kcal/mol
Reaction energy: +22.0 ± 0.6 kcal/mol

* * *

Reactant: C#CC(CC)N=C=O
Product: C#C/C=C/C.N#CO
Barrier: 57.8 ± 0.6 kcal/mol
Reaction energy: +37.1 ± 0.6 kcal/mol

Reactant: C#CC(CC)N=C=O
Product: C#C/C=C\C.N#CO
Barrier: 57.9 ± 0.6 kcal/mol
Reaction energy: +36.6 ± 0.6 kcal/mol

Reactant: C#CC(CC)N=C=O
Product: C=C.C=C=CN=C=O
Barrier: 59.4 ± 0.6 kcal/mol
Reaction energy: +26.5 ± 0.6 kcal/mol

Reactant: C#CC(CC)N=C=O
Product: CCC1=NC(=O)C=C1
Barrier: 71.2 ± 0.6 kcal/mol
Reaction energy: -23.1 ± 0.6 kcal/mol

Reactant: C#CC(CC)N=C=O
Product: CCC=C=CN=C=O
Barrier: 72.7 ± 0.6 kcal/mol
Reaction energy: -1.9 ± 0.6 kcal/mol

Reactant: C#CC(CC)N=C=O
Product: C#C/C(CC)=N\C=O
Barrier: 80.7 ± 0.6 kcal/mol
Reaction energy: +12.9 ± 0.6 kcal/mol

* * *

Reactant: CC(=C=S)C([SiH3])Cl
Product: C[C@@]1(C=S)[SiH2][C@@H]1Cl
Barrier: 30.2 ± 0.5 kcal/mol
Reaction energy: +7.2 ± 0.5 kcal/mol

Reactant: CC(=C=S)C([SiH3])Cl
Product: C[C@@]1(C=S)[SiH2][C@H]1Cl
Barrier: 32.8 ± 0.5 kcal/mol
Reaction energy: +5.8 ± 0.5 kcal/mol

Reactant: CC(=C=S)C([SiH3])Cl
Product: CC(=C=S)C[SiH2]Cl
Barrier: 34.9 ± 0.5 kcal/mol
Reaction energy: -40.0 ± 0.5 kcal/mol

Reactant: CC(=C=S)C([SiH3])Cl
Product: C/C(=C/[SiH3])C(=S)Cl
Barrier: 35.3 ± 0.6 kcal/mol
Reaction energy: -6.1 ± 0.5 kcal/mol

Reactant: CC(=C=S)C([SiH3])Cl
Product: C/C(=C\Cl)C([SiH3])=S
Barrier: 48.1 ± 0.5 kcal/mol
Reaction energy: -5.6 ± 0.5 kcal/mol

Reactant: CC(=C=S)C([SiH3])Cl
Product: C/C(C=S)=C(/[SiH3])Cl
Barrier: 54.1 ± 0.5 kcal/mol
Reaction energy: -7.1 ± 0.5 kcal/mol

Reactant: CC(=C=S)C([SiH3])Cl
Product: CC1=C(S[SiH3])C1Cl
Barrier: 54.7 ± 0.5 kcal/mol
Reaction energy: +5.2 ± 0.5 kcal/mol

* * *

Reactant: C[C@@]([SiH3])(Cl)[C@@H]1BC(O)=CC1
Product: C/C([SiH3])=C1/BC(O)=CC1.Cl
Barrier: 43.6 ± 0.7 kcal/mol
Reaction energy: +13.2 ± 0.7 kcal/mol

Reactant: C[C@@]([SiH3])(Cl)[C@@H]1BC(O)=CC1
Product: C[C@@H]([SiH2]Cl)[C@@H]1BC(O)=CC1
Barrier: 46.7 ± 0.7 kcal/mol
Reaction energy: -35.6 ± 0.7 kcal/mol

Reactant: C[C@@]([SiH3])(Cl)[C@@H]1BC(O)=CC1
Product: B/C(O)=C\C=C\C(C)([SiH3])Cl
Barrier: 53.0 ± 0.7 kcal/mol
Reaction energy: +22.0 ± 0.7 kcal/mol

Reactant: C[C@@]([SiH3])(Cl)[C@@H]1BC(O)=CC1
Product: CC([SiH3])(Cl)C1=[BH-]C(=[OH+])CC1
Barrier: 58.9 ± 0.7 kcal/mol
Reaction energy: +10.2 ± 0.7 kcal/mol

Reactant: C[C@@]([SiH3])(Cl)[C@@H]1BC(O)=CC1
Product: B[C@H](CC=C=O)[C@](C)([SiH3])Cl
Barrier: 79.9 ± 0.7 kcal/mol
Reaction energy: +27.1 ± 0.7 kcal/mol